Calculated reaction energies (gas phase, no zero-point energy; reactants and products apart; ±0.6 kcal/mol)

CS[C@]1(O)O[C@H]1S
1. CSC(=O)C(O)S; ΔE = -28.3 kcal/mol
2. CSC(O)(S)C=O; ΔE = -18.0 kcal/mol
3. CSC(O)(O)C=S; ΔE = -16.5 kcal/mol
4. CSC(=O)O.[CH]S; ΔE = 31.5 kcal/mol
5. CS.O=C1OC1S; ΔE = 12.0 kcal/mol
FC1=C[C@H]([SiH3])[C@@H]2S[C@H]12
1. FC1=CC([SiH3])C(S)=C1; ΔE = -6.1 kcal/mol
2. FC1=CSC([SiH3])C=C1; ΔE = -3.5 kcal/mol
3. FC1=CC([SiH3])C=C1S; ΔE = -6.1 kcal/mol
CCC(=O)[C@H](S)S[C@@H](C)CC
1. CCC(=O)C=S.CCC(C)S; ΔE = 23.2 kcal/mol
2. CCC(=O)C([S-])[SH+]C(C)CC; ΔE = 31.5 kcal/mol
CC1(C)CSCN1N
1. C=[N+](N)C(C)(C)C[S-]; ΔE = 39.1 kcal/mol
2. [CH2-][SH+]CC(C)(C)N=N; ΔE = 68.6 kcal/mol
3. CSCC(C)(C)N=N; ΔE = 10.8 kcal/mol
C[C@H]1OCN1C#C[C@H](F)PN
1. C=COCN=C=CC(F)PN; ΔE = -15.4 kcal/mol
2. C/C=N\C#CC(F)PN.C=O; ΔE = 5.2 kcal/mol
3. C/C=N/C#CC(F)PN.C=O; ΔE = 4.3 kcal/mol
4. CC1OCN1C#C/C=P/N.F; ΔE = 2.4 kcal/mol
CC1(NN)C=N1.CNC#CCF
1. CNC(=C=CF)[C@H]1N[C@]1(C)NN; ΔE = -39.1 kcal/mol